Computed reactions, easiest found (electronic energies, gas phase; reactants and products apart; closed-shell steps only)

reaction, barrier, reaction energy (kcal/mol)
CCON1CCC=C1F>>CC=O.FC1=NCCC1,27.7 ± 0.7,-38.0 ± 0.6
CC/C(=C\SC)C[SiH3]>>C=C(CC)C([SiH3])SC,47.2 ± 0.6,3.7 ± 0.6
CC/C(=C\SC)C[SiH3]>>CC[C@H]1C[SiH2][C@@H]1SC,61.0 ± 2.1,-3.6 ± 0.6
CC/C(=C\SC)C[SiH3]>>CCC([C]SC)C[SiH3],64.8 ± 0.6,45.5 ± 0.6
CC/C(=C\SC)C[SiH3]>>C.C/C=C(/C=S)C[SiH3],67.1 ± 0.6,11.6 ± 0.6
CC/C(=C\SC)C[SiH3]>>CS/C=C1\CC[SiH2]C1.[H][H],82.3 ± 0.6,14.0 ± 0.6
CNCOC(C)(F)S>>C=NC.CC(O)(F)S,35.8 ± 0.6,13.7 ± 0.6
CNCOC(C)(F)S>>CNCOC(C)=S.F,37.6 ± 0.6,0.7 ± 0.6
CNCOC(C)(F)S>>CC(F)=S.CNCO,39.7 ± 0.6,16.1 ± 0.6
CNCOC(C)(F)S>>C=C(S)OCNC.F,52.7 ± 0.6,21.1 ± 0.6
CC[C@H]1CS[C@](C)(F)CC1=O>>C=C.CC1(F)CC(O)=CCS1,64.8 ± 0.8,38.2 ± 0.8
CC[C@H]1CS[C@](C)(F)CC1=O>>C=C(F)SCC(CC)C(=C)O,67.0 ± 0.8,35.2 ± 0.8
CC[C@H]1CS[C@](C)(F)CC1=O>>CC[C@H]1CS[C@](C)(F)C=C1O,70.1 ± 0.8,11.1 ± 0.8
CC[C@H]1CS[C@](C)(F)CC1=O>>CCC(CS)C(=O)/C=C(/C)F,70.4 ± 0.8,18.3 ± 0.8
CC[C@H]1CS[C@](C)(F)CC1=O>>CC[C@@H](C=S)C(=O)C[C@@H](C)F,76.9 ± 2.1,20.9 ± 0.8
CC[C@H]1CS[C@](C)(F)CC1=O>>CC/C=C/SC(C)(F)CC=O,80.7 ± 0.8,26.9 ± 0.8
C=NC(F)CO.NC1=COCC1>>N=C1CCO[C@H]1CN[C@H](F)CO,19.9 ± 0.8,-29.3 ± 0.8
C=NC(F)CO.NC1=COCC1>>NC1=CCO[C@H]1CN[C@H](F)CO,21.9 ± 0.8,-28.2 ± 0.8
C=NC(F)CO.NC1=COCC1>>NC1(C/N=C(\F)CO)CCOC1,29.2 ± 0.8,-29.8 ± 0.8
C=NC(F)CO.NC1=COCC1>>N[C@]1(C/N=C/F)CCO[C@H]1CO,66.4 ± 0.8,-28.0 ± 0.8
CC(O)C(=O)/C=C/P>>C[C@H](O)C(=O)[C@H]1CP1,47.5 ± 2.1,-6.2 ± 0.6
CC(O)C(=O)/C=C/P>>C[C@H](O)C(=O)[C@@H]1CP1,49.4 ± 2.1,-6.6 ± 0.6
CC(O)C(=O)/C=C/P>>C[C@H]1O[C@]1(O)/C=C/P,52.3 ± 0.6,20.4 ± 0.6
CC(O)C(=O)/C=C/P>>C[C@H]1O[C@@H](P)CC1=O,64.3 ± 0.6,-5.5 ± 0.6
CC(O)C(=O)/C=C/P>>C=CO.O=C=CCP,70.2 ± 0.6,31.8 ± 0.6
CC(O)C(=O)/C=C/P>>C=CC(=O)/C=C/P.O,71.3 ± 0.6,16.2 ± 0.6
CSN=C=N>>C=S.N#CN,39.4 ± 0.5,10.9 ± 0.4
CSN=C=N>>C=S.N=C=N,65.4 ± 0.3,14.3 ± 0.3
CSN=C=N>>C.N#CN=S,82.7 ± 0.3,34.8 ± 2.0
O=C1CC(F)[SiH2]CO1>>F[C@H]1C[C@@]12OC[SiH2]O2,57.5 ± 0.6,10.7 ± 0.6
O=C1CC(F)[SiH2]CO1>>C[Si@H]1OC(=O)C[C@H]1F,59.0 ± 0.6,-49.7 ± 0.6
O=C1CC(F)[SiH2]CO1>>F[C@H]1C[C@@]2(CO2)O[SiH2]1,60.7 ± 0.6,-0.3 ± 0.6
O=C1CC(F)[SiH2]CO1>>F.O=C1CC=[SiH]CO1,71.7 ± 0.6,31.1 ± 0.6
O=C1CC(F)[SiH2]CO1>>O=C=CC(F)[SiH2]CO,72.4 ± 0.6,26.6 ± 0.6
O=C1CC(F)[SiH2]CO1>>O=CCC(F)[SiH2]C=O,74.6 ± 0.6,21.9 ± 0.6
O=C1CC(F)[SiH2]CO1>>C=[SiH]C(F)CC(=O)O,81.1 ± 0.6,14.3 ± 0.6